Calculated reactions (gas phase, no zero-point energy; relative to separate molecules; ±0.7 kcal/mol)

reaction, barrier (kcal/mol)
C=C=C(O)C(P)OC >> C=C[C@@]1(O)P[C@H]1OC  32.1
C=C=C(O)C(P)OC >> C=C/C(O)=C/P.C=O  46.6
C=C=C(O)C(P)OC >> C=CC(=O)C(P)OC  49.5
C=C=C(O)C(P)OC >> C=C=C(O)C=P.CO  51.4
N#CN1SC1N.N[C]C1=CC1O >> N=C(O[C@@H]1C=C1[C]N)N1S[C@H]1N  46.2
CN1OCNP(C)N1CCl >> C/N=N/CCl.C=O.CP=N  37.3
CN1OCNP(C)N1CCl >> C=NN(CCl)P(C)NCO  38.1
CN1OCNP(C)N1CCl >> C=NP(C)N(CCl)N(C)O  69.6
CCC1=CC(C)=NC1OC >> CCC1C=C(C)N=C1OC  29.9
CCC1=CC(C)=NC1OC >> CCc1cc(C)[nH]c1OC  39.3
CCC1=CC(C)=NC1OC >> CCC1(OC)C=NC(C)=C1  42.0
CCC1=CC(C)=NC1OC >> C=O.CCC1=CC(C)N=C1  49.0
CC(C)C(=C=O)NON >> CC(C)C(=N)C(=O)[NH2+][O-]  6.8
CC(C)C(=C=O)NON >> CC(C)/C(C=O)=N\ON  55.0
CSCC(=O)S.O=C=C=CN1NO1 >> CSCC(=S)OC(=O)/C=C/N1NO1  7.6
CSCC(=O)S.O=C=C=CN1NO1 >> CSCC(=S)OC(C=C=O)N1NO1  10.5
CSCC(=O)S.O=C=C=CN1NO1 >> CSCC(=S)OC(O)=C=CN1NO1  22.0
CSCC(=O)S.O=C=C=CN1NO1 >> CS/C=C(\S)OC(=O)/C=C\N1NO1  33.3
O/C=C\P.S=CC#CSS >> O=C[C@@H](P)[C@@H](S)C#CSS  16.9
O/C=C\P.S=CC#CSS >> O=CC(P)SCC#CSS  17.6
O/C=C\P.S=CC#CSS >> O[C@@H]1C(SS)=C=CS[C@@H]1P  22.4
O/C=C\P.S=CC#CSS >> O[C@@H]1SC=C=C(SS)[C@@H]1P  22.4
O/C=C\P.S=CC#CSS >> O[C@@H](S)[C@H](P)C(=C=S)C=S  24.3
CC(O)(O)CCN >> CC(=O)CCN.O  49.6
CC(O)(O)CCN >> C=CC(C)(O)O.N  72.2
CC(O)(O)CCN >> C=C(O)CCN.O  74.0
CC(O)(O)CCN >> C/C(O)=C/CN.O  74.1
CC(O)(O)CCN >> C.NCCC(=O)O  85.0
CC(O)(O)CCN >> CC(=O)O.CCN  86.0